Computed reactions and their energies (gas phase, no zero-point energy; relative to separate molecules; products apart, ions in contact; closed-shell steps only; from a machine-learned potential)

**C=C(SCC)N(C)C**

| product | reaction energy (kcal/mol) | kind |
|---|---|---|
| C=C.CC(=S)N(C)C | 8.5 ± 0.6 | loss of ethylene |
| C=C([S-])[N+](C)(C)CC | 18.7 ± 0.6 | [1,3] shift of a group |
| CCCC(=S)N(C)C | -16.9 ± 0.6 | [1,3] shift of a group |
| CCS/C(CC)=N\C | -12.0 ± 0.6 | [1,3] shift of a group |

**C=CC1(C)CNC(C)(C)C1=C**

| product | reaction energy (kcal/mol) | kind |
|---|---|---|
| C=CC(C)C(=C)C(C)(C)N=C | 19.7 ± 0.8 |  |
| CC1(C)NC[C@]2(C)C=CC[C@@H]12 | -0.8 ± 0.8 |  |

**CCN(C)N(CF)C(C)=O**

| product | reaction energy (kcal/mol) | kind |
|---|---|---|
| C/C(O)=N\CF.C/C=N/C | 4.9 ± 0.7 |  |
| C/C(O)=N/CF.C/C=N/C | 3.4 ± 0.7 |  |
| C=C(O)N(CF)N(C)CC | 23.8 ± 0.7 | [1,3] hydrogen shift |
| CC=O.CCN(C)/N=C/F | 33.0 ± 0.7 | loss of acetaldehyde |
| CC(=O)N(CF)CN(C)C | -15.4 ± 0.7 |  |

**CO/C=C(/C)CP**

| product | reaction energy (kcal/mol) | kind |
|---|---|---|
| C=C(C)C(P)OC | 4.2 ± 0.5 | [1,3] shift of a group |
| COCC1(C)CP1 | -0.8 ± 0.5 |  |
| CC(C)(C=O)CP | -18.0 ± 0.5 | [1,3] shift of a group |
| C/C=C/OC.C=P | 25.6 ± 0.5 |  |

**C/C=C(\O)CN(N)CO**

| product | reaction energy (kcal/mol) | kind |
|---|---|---|
| C/C=C(\O)CNN.C=O | 26.8 ± 0.6 | loss of formaldehyde |
| CCC1(O)CN(N)CO1 | -9.7 ± 0.6 |  |
| C=C(O)C(C)O.C=NN | 16.5 ± 0.6 |  |
| C[C@H]1OCN(N)C[C@@H]1O | -4.9 ± 0.6 |  |

**C1O[C@H]1[C@@H]1CO1.CPC(O)(F)Cl**

| product | reaction energy (kcal/mol) | kind |
|---|---|---|
| C1O[C@H]1[C@@H]1CO1.CPC(=O)F.Cl | -3.5 ± 0.8 | loss of hydrogen chloride |

**C=CC=C=CC.Cc1cn(C)nc1S**

| product | reaction energy (kcal/mol) | kind |
|---|---|---|
| CC=C=CC(C)n1c(=S)c(C)cn1C | -13.2 ± 1.0 | addition |

**C/C(Br)=C/N.CN1BC=C=N1**

| product | reaction energy (kcal/mol) | kind |
|---|---|---|
| C/C(Br)=C/[NH-].C[N+]1=NC=CB1 | -27.9 ± 2.1 | hydrogen transfer between molecules |